Loss of methane: 10 computed examples (gas phase, no zero-point energy; products apart; closed-shell steps only)

barrier, reaction energy in kJ/mol
C[C@@]1(O)CC[C@@]12BNCC2>>C.O=C1CCC12BNCC2  356 ± 3  18 ± 3
COC(Cc1ccco1)OC>>C.COC(=O)Cc1ccco1  366 ± 9  -79 ± 2
COCC(OC)OC>>C.COC(C=O)OC  367 ± 8  6 ± 1
C#CC(C)(O)BNC>>C.C#CC(=O)BNC  378 ± 2  53 ± 2
CSC/C(C)=C(\C)O>>C.CSCC(C)=C=O  380 ± 2  69 ± 2
COC(CC(F)(F)F)OC>>C.COC(=O)CC(F)(F)F  383 ± 9  -72 ± 3
CCCC=C=C(C)O>>C.CCCC=C=C=O  394 ± 1  63 ± 1
COC(=O)CC(OC)OC>>C.COC(=O)CC(=O)OC  406 ± 2  -73 ± 2
COC(CC#N)OC>>C.COC(=O)CC#N  410 ± 2  -68 ± 2
CCC(C)(OC)OC>>C.CC=C(OC)OC  423 ± 1  93 ± 1